Dissociation, calculated reaction energy (gas phase, no zero-point energy; products in contact; closed-shell steps only; machine-learned potential)

(reaction energy; kcal/mol)
- CC([NH3+])P(C)C → C[CH+]P(C)C.N: 11.1 ± 0.4
- CC([NH3+])Br → C[CH+]Br.N: 44.9 ± 0.3
- C=C(F)C1=C(NN(S)CC)N1 → C=C(F)C1=C([NH-])N1.CCN=[SH+]: 11.1 ± 2.1
- CC([NH3+])N(C)C → CC=[N+](C)C.N: -7.1 ± 0.4
- C/C(=C/N)C[C@@](C)(O)[C@@H](N)Cl → C/C(=C/N)CC(C)(O)C=[NH2+].[Cl-]: 9.5 ± 0.8
- CC(N)[NH3+] → CC=[NH2+].N: 5.7 ± 0.3
- CC([NH3+])Br → [CH3+].[NH3+][CH-]Br: 96.0 ± 2.0